Loss of nitrogen, calculated barrier and reaction energy (electronic energies, gas phase; products apart; closed-shell steps only; from a machine-learned potential)

barrier, reaction energy in kJ/mol
C[C@H]1[C@H]2N=NS[C@@]12Cl>>C/C=C\C(=S)Cl.N#N  123 ± 2  -199 ± 2
CO[C@]1(C)C[C@H](N)N=N1>>CO[C@]1(C)C[C@@H]1N.N#N  152 ± 9  -81 ± 3
CC1CN=NCC1=O>>CC1CCC1=O.N#N  163 ± 9  -165 ± 2
CC/N=N\C#CC(C)Br>>CCC#CC(C)Br.N#N  264 ± 3  -276 ± 3